Calculated start, saddle point and product (gas phase, no zero-point energy; from a machine-learned potential, ±0.6 kcal/mol)

C=C1CC2=C1NCC2 → C=C=C1NCCC1=C (ring opening)

17
reactant, positions in Å
C 1.12 -1.61 2.11
C 0.67 -1.10 0.96
C 0.38 -1.68 -0.44
C -0.09 -0.26 -0.75
C 0.17 0.19 0.48
N -0.36 1.45 0.78
C -0.69 1.98 -0.58
C -0.93 0.74 -1.50
H 1.20 -1.00 3.00
H 1.41 -2.65 2.18
H -0.40 -2.45 -0.43
H 1.24 -2.05 -1.00
H 0.23 2.06 1.32
H 0.16 2.55 -0.97
H -1.55 2.64 -0.53
H -1.98 0.45 -1.49
H -0.64 0.95 -2.52

17
transition state, 38.0 kcal/mol above the reactant
C 0.77 -1.58 2.37
C 0.75 -0.96 1.20
C 0.44 -1.64 -0.87
C -0.13 -0.34 -0.72
C 0.26 0.14 0.50
N -0.11 1.48 0.70
C -0.52 1.95 -0.64
C -1.04 0.67 -1.36
H 0.19 -1.20 3.21
H 1.34 -2.49 2.52
H -0.11 -2.46 -1.32
H 1.51 -1.73 -0.90
H 0.56 2.07 1.18
H 0.34 2.34 -1.20
H -1.27 2.72 -0.56
H -2.09 0.49 -1.09
H -0.96 0.75 -2.44

17
product, -9.1 kcal/mol relative to the reactant
C 1.36 -1.30 2.52
C 0.78 -0.60 1.58
C -0.20 -1.75 -1.07
C -0.35 -0.49 -0.64
C 0.14 0.06 0.64
N -0.22 1.43 0.66
C -0.40 1.88 -0.72
C -1.02 0.65 -1.37
H 0.78 -1.76 3.31
H 2.43 -1.45 2.53
H -0.58 -2.05 -2.04
H 0.31 -2.48 -0.46
H 0.38 2.01 1.23
H 0.55 2.11 -1.20
H -1.04 2.75 -0.76
H -2.10 0.63 -1.17
H -0.87 0.60 -2.45

Bond lengths, start to saddle to product (Å; atoms in order): C2–C3 1.55, 2.20, 3.05